Retro-[4+2] cycloaddition, calculated reaction energy (gas phase, no zero-point energy; products apart; closed-shell steps only)

reaction energy in kcal/mol
C[C@@H]1COC([C@H]2O[C@@H]2Cl)=C=N1 | C=CC.N#CC(=O)[C@H]1O[C@@H]1Cl | -24.8 ± 0.8
O=C=C1CONC=C1Cl | C=O.N=CC(Cl)=C=C=O | 5.2 ± 0.6
CC1=CNC(=O)N(C)O1 | CC(=O)C=N.CN=C=O | -14.1 ± 0.7
CC1C=C=C(O)N(C)N1CO | C#C/C(O)=N/C.C/C=N\CO | -2.3 ± 0.8
CC1N=CNCN1 | C/C=N/C=N.C=N | 34.9 ± 0.5
CC1=COCNN1CF | C/C(C=O)=N\CF.C=N | 6.3 ± 0.7
FC1N=C=C(Cl)SN1 | F/C=N/C#CCl.N=S | 45.8 ± 2.1
C=C1C=C(C)SC(C)(CC)O1 | C=C=CC(C)=S.CCC(C)=O | 36.5 ± 0.8
C=C1C=CSC(O)S1 | C=C=CC=S.OC=S | 39.9 ± 0.6
CC1=CCC(C)OC1 | C=CC(=C)C.CC=O | 24.9 ± 0.3
CC1=NCC(O)SC1=O | C=NC(C)=C=O.OC=S | 45.5 ± 0.6
CNC1=C(C)NC(Br)=CC1 | C=CC(=N)Br.CC#CNC | 51.7 ± 0.7